OB(O)C1CO1 with 5 partners: lowest calculated barriers found (electronic energies, gas phase; reactants and products apart; closed-shell steps only; ±3 kJ/mol)

- nitrone → C=NC.OOB(O)C1CO1 (barrier 282 kJ/mol, reaction energy 153 kJ/mol)
- methanethiol → C1CO1.CSB(O)O (barrier 202 kJ/mol, reaction energy -32 kJ/mol)
- dimethylborane → CB(C)C1(B(O)O)CO1.[H][H] (barrier 119 kJ/mol, reaction energy 4 kJ/mol)
- 1-methoxybutadiene → C=CC[C@H](OC)OB(O)[C@H]1CO1 (barrier 191 kJ/mol, reaction energy -54 kJ/mol)
- phosphaethene → CPOB(O)C1CO1 (barrier 137 kJ/mol, reaction energy -139 kJ/mol)